CN(C)c1ccccc1 with 8 partners: lowest computed barriers found (gas phase, electronic energies; reactants and products apart; machine-learned potential, ±0.9 kcal/mol)

- phosphaethene → CN(C)C1=C[C@@H]2C=C[C@H]1PC2 (barrier 17.7 kcal/mol, reaction energy -9.2 kcal/mol)
- nitrone → CN1C[C@@H]2C=CC(N(C)C)=C[C@@H]2O1 (barrier 27.4 kcal/mol, reaction energy 1.6 kcal/mol)
- methylborane → CB[C@H]1C=C[C@H](N(C)C)C=C1 (barrier 28.1 kcal/mol, reaction energy 5.7 kcal/mol)
- dimethylborane → CB(C)[C@H]1C=C[C@H](N(C)C)C=C1 (barrier 31.8 kcal/mol, reaction energy 4.8 kcal/mol)
- 1,3-butadiene → C=C[C@@H]1C[C@H]2C=C[C@@H]1C=C2N(C)C (barrier 33.2 kcal/mol, reaction energy 2.2 kcal/mol)
- cyclopentadiene → CN(C)[C@@]12C=CC=C[C@@H]1[C@@H]1C=C[C@H]2C1 (barrier 37.7 kcal/mol, reaction energy 8.3 kcal/mol)
- hydroxyborane → CN(C)C1=CCC=CC1BO (barrier 40.8 kcal/mol, reaction energy -3.3 kcal/mol)
- boron trifluoride → CN(C)c1ccccc1B(F)F.F (barrier 50.3 kcal/mol, reaction energy 29.6 kcal/mol)